Isomers by computed energy, kcal/mol (gas phase, electronic energies; best shapes found; ±0.7 kcal/mol)

CC[C@]1(S)C=C(F)O[C@@H]1CO < CC[C@]1([C@H](O)CO)S/C1=C/F < CC[C@](S)(C#CF)[C@H](O)CO < CCC12[SH+][C-]1C(F)OCC2O
0.0, 15.4, 40.8, 50.2

---

C[C@H]1/C(=C\C(=O)Cl)N[C@@H]1O < C/C=C(/C=C(\O)Cl)NC=O < C[C@@H](C#CC(=O)Cl)[C@H](N)O < C[C@H]1C(=C=C(O)Cl)N[C@@H]1O
0.0, 2.8, 21.4, 41.0